Calculated barriers (electronic energies, gas phase; from a machine-learned potential)

Reactant: C=NC(Cl)(CC)C(N)=O
Product: C=N/C(=C\C)C(N)=O.Cl
Barrier: 39.9 ± 0.6 kcal/mol

Reactant: C=NC(Cl)(CC)C(N)=O
Product: CCC1(Cl)NCNC1=O
Barrier: 46.8 ± 0.6 kcal/mol

Reactant: C=NC(Cl)(CC)C(N)=O
Product: C=NC(Cl)(CC)C(=N)O
Barrier: 49.9 ± 0.6 kcal/mol

Reactant: C=NC(Cl)(CC)C(N)=O
Product: C/N=C(\Cl)C(N)=O.C=C
Barrier: 53.6 ± 0.6 kcal/mol

Reactant: C=NC(Cl)(CC)C(N)=O
Product: CC/C(Cl)=N/C.N=C=O
Barrier: 59.3 ± 0.6 kcal/mol

Reactant: C=NC(Cl)(CC)C(N)=O
Product: C=C.C=N/C(Cl)=C(\N)O
Barrier: 65.4 ± 0.6 kcal/mol

Reactant: C=NC(Cl)(CC)C(N)=O
Product: C#N.CC/C(Cl)=C(\N)O
Barrier: 66.1 ± 0.7 kcal/mol

Reactant: CCc1cn(F)c(C)c1N
Product: CCC1=C(N)C(C)=NC1F
Barrier: 17.1 ± 0.8 kcal/mol

Reactant: CCc1cn(F)c(C)c1N
Product: CCC1=C(N)C(C)(F)N=C1
Barrier: 31.9 ± 2.1 kcal/mol